Computed reactions and barriers (gas phase, electronic energies; reactants and products apart; closed-shell steps only; from a machine-learned potential)

B[CH:1](C)/C(Cl)=[N:2]/C(=C)ON → B/[C:1](C)=C(/Cl)[NH:2]C(=C)ON ([1,3] hydrogen shift): broken C1–H3; formed N2–H3; activation energy 183 ± 3 kJ/mol   ΔE -12 ± 3 kJ/mol

BC([CH3:1])/[C:2](Cl)=N/C(ON)=[CH2:3] → B[C@@H]1[CH2:1][C@@:2]1(Cl)/N=C(/ON)[CH3:3] (rearrangement): broken C1–H4; formed C1–C2, C3–H4; activation energy 260 ± 3 kJ/mol   ΔE -8 ± 3 kJ/mol

BC(C)/[C:1](Cl)=N/[C:2](=C)[O:3][NH2:4] → B[C@H](C)[C@H:1](Cl)N=[C:2]=C.[O:3]=[NH:4] (fragmentation): broken C2–O3, N4–H5; formed C1–H5; activation energy 263 ± 3 kJ/mol   ΔE 163 ± 3 kJ/mol


CC(=O)[C:1]1(C)N=C[NH:2]1 → CC(=O)/[C:1](C)=N\C=[NH:2] (ring opening): broken C1–N2; activation energy 109 ± 2 kJ/mol   ΔE -29 ± 2 kJ/mol

CC(=O)[C:1]1(C)[N:2]=[CH:3][NH:4]1 → CC(=O)[C:1](C)=[NH:4].[N:2]#[CH:3] (retro-[2+2] cycloaddition): broken C1–N2, C3–N4; activation energy 266 ± 2 kJ/mol   ΔE -9 ± 2 kJ/mol

CC1(C([CH3:1])=[O:2])N=CN1 → CC1(C(=[CH2:1])[OH:2])N=CN1 ([1,3] hydrogen shift): broken C1–H3; formed O2–H3; activation energy 296 ± 2 kJ/mol   ΔE 53 ± 2 kJ/mol

C[C:3]1([C:2](=O)[CH3:1])N=[CH:4]N1 → C[C:3]1=N[CH2:4]N1.O=[C:2]=[CH2:1] (loss of ketene): broken C1–H5, C2–C3; formed C4–H5; activation energy 305 ± 2 kJ/mol   ΔE 120 ± 2 kJ/mol

C[C:1](=O)[C:2]1(C)N=[CH:3][NH:4]1 → C[C:1](=O)[N:4]1[C:2](C)=N[CH2:3]1 (rearrangement): broken C1–C2, N4–H5; formed C1–N4, C3–H5; activation energy 318 ± 2 kJ/mol   ΔE -43 ± 2 kJ/mol

CC(=O)C1(C)N=[CH:1][NH:2]1 → CC(=O)C(C)([N+]#[C-:1])[NH2:2] (rearrangement): broken C1–N2, C1–H3; formed N2–H3; activation energy 330 ± 2 kJ/mol   ΔE -10 ± 2 kJ/mol


CC/[CH:1]=C(\C)[CH:2](C)[CH2:3][SH:4] → CC[CH2:1]/C(C)=[CH:2]/C.[CH2:3]=[S:4] (fragmentation): broken C2–C3, S4–H5; formed C1–H5; activation energy 165 ± 3 kJ/mol   ΔE 115 ± 3 kJ/mol

CC/[CH:1]=[C:2](\C)C(C)C[SH:3] → CC[CH2:1][C@:2]1(C)[C@@H](C)C[S:3]1 (rearrangement): broken S3–H4; formed C1–H4, C2–S3; activation energy 211 ± 9 kJ/mol   ΔE -18 ± 3 kJ/mol

CC/C=C(\C)[CH:1](C)[CH2:2][SH:3] → CC/C=C(\C)[C:1](C)=[CH2:2].[SH2:3] (loss of hydrogen sulfide): broken C1–H4, C2–S3; formed S3–H4; activation energy 308 ± 3 kJ/mol   ΔE 69 ± 3 kJ/mol


CCC(N)(O)[OH:1].OCOC[CH:3]=[NH:2] → CC[C@@](N)(O)[O:1][C@@H:3](COCO)[NH2:2] (addition): broken O1–H4; formed O1–C3, H4–N2; activation energy 148 ± 4 kJ/mol   ΔE -55 ± 4 kJ/mol

CCC(N)(O)[OH:1].OCOC[CH:3]=[NH:2] → CC[C@@](N)(O)[O:1][C@H:3](COCO)[NH2:2] (addition): broken O1–H4; formed O1–C3, H4–N2; activation energy 155 ± 4 kJ/mol   ΔE -73 ± 4 kJ/mol

CCC(O)(O)[NH2:1].OCOC[CH:3]=[NH:2] → CCC(O)(O)[NH:1][CH:3](COCO)[NH2:2] (addition): broken N1–H4; formed N1–C3, H4–N2; activation energy 199 ± 4 kJ/mol   ΔE -69 ± 4 kJ/mol

CCC(O)(O)[NH2:1].OCOC[CH:3]=[NH:2] → CCC(O)(O)[NH:1][NH:2][CH2:3]COCO (addition): broken N1–H4; formed N1–N2, H4–C3; activation energy 341 ± 4 kJ/mol   ΔE 36 ± 4 kJ/mol